Calculated reaction energies (gas phase, no zero-point energy; products apart, ions in contact; closed-shell steps only; from a machine-learned potential, ±2 kJ/mol)

Reactions of N=C=CCSC=S

| product | reaction energy (kJ/mol) |
|---|---|
| C=CC(=N)SC=S | -28 |
| C=CC#N.S=CS | 3 |
| N#CCCSC=S | -99 |


Reactions of CP(C)C1(CO)CN1

| product | reaction energy (kJ/mol) |
|---|---|
| C/N=C(\CO)P(C)C | -19 |
| C=O.CP(C)C1CN1 | 97 |


Reactions of NCC1(Cl)C=C1N

| product | reaction energy (kJ/mol) |
|---|---|
| NCC1=CC1=[NH2+].[Cl-] | 15 |
| C=N.NC1=C(Cl)C1 | 143 |
| N[C@@]12C[C@]1(Cl)CN2 | -16 |


Reactions of C#C[C@@H](O)CC[C@H](C)Cl

| product | reaction energy (kJ/mol) |
|---|---|
| C=C=CO.C=CC(C)Cl | 105 |
| C#CC(O)CCC=C.Cl | 91 |
| C#C/C=C/CC(C)Cl.O | 37 |
| C=C1O[C@H]1CC[C@H](C)Cl | 6 |